Computed barriers and reaction energies (gas phase, electronic energies; ±0.4 kcal/mol)

C[N:1]1[C]C=C[CH2:2]1>>C[N:1]=C=CC=[CH2:2]
broken N1–C2
ΔE = -10.4 kcal/mol, barrier 31.4 kcal/mol

C[N:1]1[C]C=C[CH2:2]1>>C[NH+:1]1[C-]=CC=[CH:2]1
broken C2–H3; formed N1–H3
ΔE = 25.9 kcal/mol, barrier 55.8 kcal/mol

C1=C[C:2]N([CH3:1])C1>>C1=C[CH:2]2N(C1)[CH2:1]2
broken C1–H3; formed C1–C2, C2–H3
ΔE = -14.8 kcal/mol, barrier 56.2 kcal/mol

C1=C[C:3][N:2]([CH3:1])C1>>C1=C[C:3]([CH3:1])=[N:2]C1
broken C1–N2; formed C1–C3
ΔE = -43.4 kcal/mol, barrier 56.7 kcal/mol